Isomers by computed energy, kcal/mol (gas phase, electronic energies; best shapes found; from a machine-learned potential, ±0.5 kcal/mol)

| isomer | energy |
|---|---|
| CCCC#CCN | 0.0 |
| CCC/C=C1\CN1 | 9.4 |
| CCC=C=[C-]C[NH3+] | 59.6 |